Calculated relative energies of isomers, eV (gas phase, no zero-point energy; best shapes found; ±0.03 eV)

C=NC(S)C(=O)CC#N < C=C=NCNC(=O)C=S < C=C=NC/N=C(\O)C=S < C=C=NC/N=C(/O)C=S < C=C=NCN1C(=O)C1S < C=NC(=C)OC1=NC1S
0.00, 0.47, 0.95, 1.20, 1.95, 2.20

CCC(CN)(NCS)C(N)=O < CCC(CN)([NH2+]C[S-])C(N)=O < CCC(CN)(NCS)C(=N)O
0.00, 0.56, 0.62

C=C=CC1=C(C)CCN1 < C=C1C=C2NCCC12C < CCC1=CC2=C1CCN2
0.00, 0.34, 1.87

C=NOC(=N)CN < C=C(N)NCN=O < C=NOC1(N)CN1 < C1NOC2(CN2)N1
0.00, 0.79, 0.88, 1.01